[4+2] cycloaddition, calculated barrier and reaction energy (electronic energies, gas phase; relative to separate molecules; machine-learned potential, ±3 kJ/mol)

barrier, reaction energy in kJ/mol
C#CN=C.C=C1CC12CO2 | C1=C[C@@]2(CCN=1)C[C@@]21CO1 | 86 | -170
C#CN=C.C=C1CC12CO2 | C1=CC[C@@]2(CN=1)C[C@@]21CO1 | 79 | -164
C=C(F)OC.O=C(F)C#CO | COC1(F)CC(O)=C=C(F)O1 | 97 | -80
C=C(N)C=S.CCCP1N=NS1 | CCCP1SN2SC=C(N)CN21 | 104 | -36
C=NC1=C(O)C1.FC1(Br)ON2OC=C21 | O[C@@]12CC1=NC[C@H]1ON3O[C@](F)(Br)[C@]132 | 28 | -337
C=NC1=C(O)C1.FC1(Br)ON2OC=C21 | O[C@@]12CC1=NC[C@]13[C@H]2ON1O[C@@]3(F)Br | 15 | -341